Calculated relative energies of isomers, kcal/mol (electronic energies, gas phase; best shapes found; ±0.8 kcal/mol)

isomer,energy
CCC(C)CSC=O,0.0
CCC(C)(C=O)CS,6.3
CC[C@@]1(C)CS[C@@H]1O,9.7

isomer,energy
NCS/C=N\C(S)=C\NC=O,0.0
NCS/C=N\C1(S)CN=CO1,7.3
NCSC/N=C([S-])/C=[NH+]/C=O,19.0
NCS/C=N\C(=S)[C@@H]1N[C@@H]1O,25.9